Calculated reaction energies (electronic energies, gas phase; relative to separate molecules; products apart, ions in contact; ±3 kJ/mol)

Reactant: CNC(C)(C)C(C)C(O)=S
Product: C/C=C(/O)[S-].C[NH+]=C(C)C
Reaction energy: 124 kJ/mol

Reactant: CNC(C)(C)C(C)C(O)=S
Product: CNC(C)(C)C(C)C(=O)S
Reaction energy: 1 kJ/mol

Reactant: CNC(C)(C)C(C)C(O)=S
Product: C=NC(C)(C)[C@H](C)[C@@H](O)S
Reaction energy: 77 kJ/mol

Reactant: CNC(C)(C)C(C)C(O)=S
Product: C=C(C)C(C)C(O)=S.CN
Reaction energy: 92 kJ/mol

Reactant: CNC(C)(C)C(C)C(O)=S
Product: C.CN/C(C)=C(\C)C(O)=S
Reaction energy: 55 kJ/mol

Reactant: CN.O=S(=O)(Cl)COC(F)(F)F
Product: CNS(=O)(=O)COC(F)(F)F.Cl
Reaction energy: -50 kJ/mol

Reactant: CN.O=S(=O)(Cl)COC(F)(F)F
Product: CNS(=O)(O)(Cl)COC(F)(F)F
Reaction energy: 155 kJ/mol

Reactant: CN.O=S(=O)(Cl)COC(F)(F)F
Product: CN=S(=O)(O)COC(F)(F)F.Cl
Reaction energy: 72 kJ/mol

Reactant: CN.O=S(=O)(Cl)COC(F)(F)F
Product: C[NH2+]S(=O)([O-])=COC(F)(F)F.Cl
Reaction energy: 109 kJ/mol

Reactant: CN.O=S(=O)(Cl)COC(F)(F)F
Product: C[NH3+].O=S([O-])(Cl)=COC(F)(F)F
Reaction energy: 99 kJ/mol

Reactant: CN.O=S(=O)(Cl)COC(F)(F)F
Product: CC(OC(F)(F)F)S(=O)(=O)Cl.N
Reaction energy: -67 kJ/mol

Reactant: O=S(=O)(Cl)CS.S
Product: O=S(O)(S)(Cl)CS
Reaction energy: 162 kJ/mol

Reactant: O=S(=O)(Cl)CS.S
Product: Cl.O=S(=O)(S)CS
Reaction energy: -11 kJ/mol